Calculated reactions, lowest barriers found (gas phase, electronic energies; products apart; machine-learned potential)

Start: NC(P)/C(C(=S)Cl)=C(/O)Cl

| product | barrier (kcal/mol) | reaction energy (kcal/mol) | kind |
|---|---|---|---|
| NC(P)/C(C(=O)Cl)=C(/S)Cl | 2.7 ± 0.7 | -4.1 ± 0.7 | [1,5] hydrogen shift |
| Cl.NC(P)C(=C=S)C(=O)Cl | 22.1 ± 0.7 | 4.9 ± 0.7 | loss of hydrogen chloride |
| [NH3+]C(P)/C(C(=S)Cl)=C(\[O-])Cl | 36.9 ± 0.7 | -1.1 ± 0.7 | [1,5] hydrogen shift |
| Cl.NC(P)C(=C=O)C(=S)Cl | 50.9 ± 0.7 | 6.1 ± 0.7 | loss of hydrogen chloride |
| N/C=C(/C(=O)Cl)C(=S)Cl.P | 57.7 ± 2.1 | -4.3 ± 0.7 |  |